Calculated relative energies of isomers, kJ/mol (gas phase, electronic energies; best shapes found; machine-learned potential, ±3 kJ/mol)

C/C=C/c1ccc(P(C)C)[nH]1 < C=CCc1ccc(P(C)C)[nH]1 < CP(C)C1=CC2CCCC2=N1 < C=CCC1C=CC(P(C)C)=N1 ≈ C[C@@H]1C[C@@]12C=CC(P(C)C)=N2 < C=CCC1=NC(=[PH](C)C)C=C1
0, 21, 39, 90, 90, 123